Lowest calculated barriers found (gas phase, electronic energies; products apart; from a machine-learned potential, ±0.7 kcal/mol)

reaction, barrier, reaction energy (kcal/mol)
C[C@@H]1CO[C@H]1[C@@](O)([SiH3])CF>>CC(/C=C(/O)CF)CO[SiH3]  35.3  -35.4
C[C@@H]1CO[C@H]1[C@@](O)([SiH3])CF>>C[C@H](CO)[C@H]([SiH3])C(=O)CF  47.4  -24.5
C[C@@H]1CO[C@H]1[C@@](O)([SiH3])CF>>C=CC.O=CC(O)([SiH3])CF  65.9  5.9
C[C@@H]1CO[C@H]1[C@@](O)([SiH3])CF>>C/C=C/C(O)([SiH3])CF.C=O  66.2  11.9
C[C@@H]1CO[C@H]1[C@@](O)([SiH3])CF>>C[C@@H]1CO[C@H]1/C([SiH3])=C/F.O  70.1  8.6
C[C@@H]1CO[C@H]1[C@@](O)([SiH3])CF>>C/C(=C\C(O)([SiH3])CF)CO  94.4  -5.5
NC#C/C=C\O>>NC=C=CC=O  34.9  -6.0
NC#C/C=C\O>>N=C=C/C=C\O  71.9  -7.8